Loss of ketene: 6 computed examples (gas phase, no zero-point energy; products apart, ions in contact; machine-learned potential, ±0.02 eV)

barrier, reaction energy in eV
- C#CO[C@@]1(O)C[C@@H]1C(=C)C → C=C(C)C1CC1=O.C=C=O: 1.24, -0.52
- C=CSN(C=C)C(=C)O → C=C=O.C=CS/N=C/C: 1.34, +0.26
- C#CC1C[S+]1C(C)=O → C=C1C2C[S+]12.C=C=O: 1.64, +0.80
- C#CO[C@@]1(O)C[C@@H]1C(=C)C → C=C(C)C1=C(O)C1.C=C=O: 1.84, +0.19
- C#CO[C@@]1(O)C[C@@H]1C(=C)C → C=C(C)C1C=C1O.C=C=O: 1.88, +0.42
- C=CSN(C=C)C(=C)O → C=C=O.C=CS/N=C\C: 2.05, +0.24